Calculated reactions (electronic energies, gas phase; products apart; closed-shell steps only; machine-learned potential)

reactant: C[BH:3][C:2](N)(OC#[CH:1])[C:4]#[C:5]C
product: C/[BH-:3]=[C:5](\C)[C:4]1=[C:2](N)[O+]=C=[CH:1]1
bonds: broken C2-B3; formed C1-C4, B3-C5
barrier: 1.41 ± 0.03 eV
reaction energy: -1.02 ± 0.03 eV

reactant: F[CH:1](Cl)[O:2][C:3]1=[CH:4][CH2:5]1
product: F[C:1](Cl)=[O:2].[C:3](#[CH:4])[CH3:5]
bonds: broken C1-H6, O2-C3, C4-C5; formed C5-H6
barrier: 2.51 ± 0.02 eV
reaction energy: -1.18 ± 0.02 eV

reactant: F[CH:1]([Cl:2])[O:3][C:4]1=CC1
product: C1=[C:4]([Cl:2])C1.F[CH:1]=[O:3]
bonds: broken C1-Cl2, O3-C4; formed Cl2-C4
barrier: 2.61 ± 0.02 eV
reaction energy: -0.12 ± 0.02 eV

reactant: FC(Cl)[O:1][C:2]1=[CH:3][CH2:4]1
product: FC(Cl)[O:1][CH2:4][C:2]#[CH:3]
bonds: broken O1-C2, C3-C4; formed O1-C4
barrier: 2.85 ± 0.09 eV
reaction energy: -0.84 ± 0.02 eV

reactant: Cl[CH:2]([F:1])[O:3][C:4]1=CC1
product: C1=[C:4]([F:1])C1.Cl[CH:2]=[O:3]
bonds: broken F1-C2, O3-C4; formed F1-C4
barrier: 3.15 ± 0.02 eV
reaction energy: +0.43 ± 0.02 eV